Calculated relative energies of isomers, kJ/mol (electronic energies, gas phase; best shapes found; from a machine-learned potential)

| isomer | energy |
|---|---|
| C=CN(C=C)C=S | 0 |
| C=CN1CSC1=C | 44 ± 2 |
| C#CSC/N=C/C | 100 ± 2 |
| C=C[N+](=C)C(=C)[S-] | 144 ± 2 |

| isomer | energy |
|---|---|
| CC[C@H]1CN=N[C@H]1O | 0 |
| C/C=C/C(O)/N=N/C | 66 ± 2 |
| C=NN1[C@H](CC)[C@@H]1O | 125 ± 2 |

| isomer | energy |
|---|---|
| N[Si@@H]1OCN[C@@H]1O | 0 |
| NCO[SiH](N)C=O | 32 ± 2 |
| NCO[Si@@H]1N[C@@H]1O | 162 ± 2 |
| N[Si-]1OC[NH2+]C1O | 191 ± 2 |

| isomer | energy |
|---|---|
| C[C@@H]1OP(C)C[C@@]1(C)F | 0 |
| C[C@@]1(O)CPC[C@@]1(C)F | 43 ± 3 |
| CPCC(C)(F)C(C)=O | 72 ± 3 |
| CP(C)CC(C)(F)C=O | 80 ± 3 |
| CP1C[C@@](C)(F)[C@]1(C)O | 95 ± 3 |

| isomer | energy |
|---|---|
| COC1COC2=CSNCN21 | 0 |
| CO[C@@H]1CO[C@]23S[C@H]2NCN13 | 14 ± 9 |
| COC1COC(=C=S)N1CN | 90 ± 9 |
| COC1=[N+](CN)/C(=C\[S-])OC1 | 106 ± 9 |
| COC(=C=S)OC/C=N/CN | 156 ± 9 |

| isomer | energy |
|---|---|
| O=C1N=CCN1 | 0 |
| OC1N=CC=N1 | 96 ± 2 |
| C1=NCC=NO1 | 220 ± 2 |
| C1=NC2ON2C1 | 285 ± 2 |
| C1=NC2CN1O2 | 394 ± 2 |